Computed reactions, easiest found (gas phase, no zero-point energy; products apart; ±0.8 kcal/mol)

Reactant: CCCC(Cl)(C=C=O)/C=N/N
Product: CCC/C(C=C=O)=C/N=N.Cl
Barrier: 28.5 kcal/mol
Reaction energy: +15.2 kcal/mol

Reactant: CCCC(Cl)(C=C=O)/C=N/N
Product: CCCC(Cl)(C#N)C=C=O.N
Barrier: 65.1 kcal/mol
Reaction energy: -11.2 kcal/mol